Addition, calculated (electronic energies, gas phase; relative to separate molecules; closed-shell steps only; machine-learned potential)

barrier in kJ/mol
C=CC(=C)C=N.C[C@@H]1C[Si@@H]1F | C=C/C(C)=C/N[Si@]1(F)C[C@H]1C | 43 ± 3
CC(P)OC=O.O/C(S)=C(/F)Cl | C[C@@H](P)O[C@H](O)[C@@](F)(Cl)C(O)=S | 88 ± 4
CN1C=CCC1.O=C1C2=C1C2Br | C[N+]1=C[C@@H]([C@@]23C([O-])=C2[C@@H]3Br)CC1 | -8 ± 4
CCSBCCl.[O-]C1=C=[NH+]CO1 | CCSB(CCl)OC1[C]NCO1 | 57 ± 4
C=CC(=S)CC.O=C1[C@@H](O)[C@@H]1S | C=C[C@@](S)(CC)S[C@@H]1C(=O)[C@H]1O | 123 ± 4
O/C=C/NS.OC1=CSCC1 | O[C@@H](/C=N/S)[C@]1(O)CCSC1 | 118 ± 3
CNCC(C)=O.N=C1C=CC1O | CN/C=C(/C)O[C@@H]1CC(=N)[C@H]1O | 156 ± 4
C=C(S)C(=O)O.Clc1coc(Cl)n1 | C=C(SC1(Cl)N=C(Cl)CO1)C(=O)O | 150 ± 4
C=C(C)C(=C)F.C[C@@H](N)[C@@H]1CS1 | C=C(C)[C@@](C)(F)[C@](C)(N)[C@@H]1CS1 | 351 ± 4
BNCC(=C)C.NCCNO | BNCC(C)(C)ONCCN | 198 ± 3
CC(P)OC=O.O/C(S)=C(/F)Cl | C[C@@H](P)O[C@H](O)O/C(S)=C(/F)Cl | 129 ± 4
C/N=C(\S)Cl.CC(O)=C1CC1 | C=N[C@@](S)(Cl)[C@](C)(O)C1CC1 | 145 ± 3
C=C=C=C(N)Br.NNC[SiH3] | NNC[SiH2]CC#CC(N)Br | 163 ± 3
C#C/C(C)=C/S.ClN1CC1Br | CC(=C=CC1(Br)CN1Cl)CS | 252 ± 4
CNCC(C)=O.N=C1C=CC1O | CNC[C@@](C)(O)[C@@H]1C=C(O)C1=N | 173 ± 4
C=C(N)C(=C)Cl.C=CC(=O)OC | C=CC(O)(NC(=C)C(=C)Cl)OC | 202 ± 4
NC1=NCC1=S.O=C1CC=C1Br | N[C@@]1([C@H]2CC(=O)[C@@H]2Br)N=CC1=S | 151 ± 4
NNC(=O)Br.O=C=C1OCP1 | NNC(Br)OC(=O)C1=PCO1 | 153 ± 4
S=C1C2=C(B2)ON1Cl.S=C1CCOO1 | S=C1N(Cl)O[C@@H]2B[C@]12SC1=CCOO1 | 137 ± 4
C1=C2NC2CO1.C=C1NC1O | O[C@@H]1N=C1C[C@@]12COC[C@@H]1N2 | 35 ± 3
CC(S)(S)CN.N=NC(=O)CO | CC(S)(CN)SN/N=C(\O)CO | 97 ± 4
C=C(C)POC.N=C1CNC1N | COPC(C)CNC1=C(N)NC1 | 184 ± 4
C/N=C(\S)Cl.CC(O)=C1CC1 | C=N[C@@](S)(Cl)C1([C@@H](C)O)CC1 | 175 ± 9
C#CCC(C)O.C/N=C(/C)C=N | C=N[C@@](C)(C=N)C(=C)C[C@H](C)O | 145 ± 4
FC1=N[C@@H]2C[C@H]12.O=C=C1CC1P | O=C(C1=C(P)C1)N1[C@@H]2C[C@@H]2[C@@H]1F | 107 ± 4